Loss of water: 19 computed examples (gas phase, electronic energies; products apart; closed-shell steps only; ±0.6 kcal/mol)

(barrier, reaction energy; kcal/mol)
C[C@H]1CC[C@](C)(O)C1 | CC1=CC(C)CC1.O | 66 | +12
CC1=C[C@]1(O)[C@](C)(F)Br | C=C1C=C1C(C)(F)Br.O | 69 | +29
O[C@H]1CO[C@@H](COCS)C1 | O.SCOCC1C=CCO1 | 74 | +13
C[C@@H](O)C[C@H](C)P | C/C=C/C(C)P.O | 71 | +12
COC(O)(S)C=C=O | COC(=S)C=C=O.O | 37 | -5
C=C=C[C@H](C)[C@H](C)O | C=C=CC(C)C=C.O | 71 | +16
NC1(O)CO[SiH2]SS1 | N=C1CO[SiH2]SS1.O | 60 | +16
CC/C(C)=N/C(O)NN | C=C(CC)/N=C\NN.O | 54 | +15
CC[C@](S)(C#CF)[C@H](O)CO | CCC(S)(C#CF)/C=C/O.O | 78 | +12
C[C@H]1[C@@H](N=O)C1(O)O | C[C@@H]1C(=O)[C@@H]1N=O.O | 49 | +22
CSC(=S)C1CN1O | CSC(=S)C1C=N1.O | 66 | -13
C[C@H]1C(=C=C(O)Cl)N[C@@H]1O | CC1C=NC1=C=C(O)Cl.O | 64 | +22
CCC(O)C(N)N | CCC=C(N)N.O | 78 | +9
CC[C@H]([SiH3])[C@@](C)(N)O | CCC([SiH3])C(C)=N.O | 51 | +10
O=C(O)NC=S | O.O=C=NC=S | 62 | +31
CNC(S)CO | C=C(S)NC.O | 76 | +6
C=N[C@]1(O)CSS[C@@]1(C)N | C=NC1=CSSC1(C)N.O | 67 | +17
O[C@H]1CO[C@@H](COCS)C1 | O.SCOCC1CC=CO1 | 77 | +10
CN([C@H](N)O)[C@H](O)Br | CN(C=N)C(O)Br.O | 52 | +8